Easiest reactions found, calculated (electronic energies, gas phase; products apart)

{
 "reactant": "CCSN(N)C(=N)F",
 "reactions_ev": [
  {
   "product": "CC=S.N/N=C(\\N)F",
   "barrier": 2.13,
   "reaction_energy": 0.38,
   "error": 0.02
  },
  {
   "product": "CC/[NH+]=C(\\F)N(N)[S-]",
   "barrier": 2.84,
   "reaction_energy": 0.29,
   "error": 0.09,
   "type": "[1,4] shift of a group"
  },
  {
   "product": "CC/S(=N\\N)C(=N)F",
   "barrier": 3.58,
   "reaction_energy": 1.72,
   "error": 0.09,
   "type": "[1,2] shift of a group"
  }
 ]
}